Lowest calculated barriers found (gas phase, no zero-point energy; reactants and products apart; closed-shell steps only; machine-learned potential)

reaction, barrier, reaction energy (kcal/mol)
CC(C)(O)CF.ClC1N=N1>>CC(C)(CF)OC1N=N1.Cl,53.2 ± 0.7,-0.1 ± 0.7
CSCC1=CC(N)CC1>>C=C1CCC(N)C1.C=S,43.6 ± 0.6,29.6 ± 0.6
CSCC1=CC(N)CC1>>C=C1C=C(N)CC1.CS,69.9 ± 2.1,13.5 ± 0.6
CSCC1=CC(N)CC1>>CC/C(=C\C=N)CSC,98.0 ± 0.6,10.0 ± 0.6
CSCC1=CC(N)CC1>>C=C(CCC=N)CSC,98.5 ± 0.7,13.6 ± 0.6
CC#CN(C)CCl>>C=[N+](/[C-]=C/C)CCl,64.7 ± 0.5,33.9 ± 0.5
CC#CN(C)CCl>>C/C=[C-]/[N+](C)=C\Cl,66.2 ± 0.5,31.4 ± 0.5
CC#CN(C)CCl>>C=C=C1CN1C.Cl,74.0 ± 0.5,36.0 ± 0.5
CC#CN(C)CCl>>C=NC#CC.CCl,80.5 ± 0.5,18.7 ± 0.5
COC1(C)CNC1>>C=C1CNC1.CO,73.2 ± 0.5,23.1 ± 0.5
COC1(C)CNC1>>C=[O+][C-](C)CNC,86.4 ± 0.5,42.5 ± 0.5
C=NC(S)(CF)/C(F)=C/C>>C=[NH+]C([S-])(CF)/C(F)=C/C,33.1 ± 0.7,15.0 ± 0.7
C=NC(S)(CF)/C(F)=C/C>>C=N[C@]1(CF)S[C@]1(F)CC,51.6 ± 0.7,-8.3 ± 0.7
C=NC(S)(CF)/C(F)=C/C>>C=N/C(CF)=C(/F)C(C)S,54.9 ± 2.1,-3.6 ± 0.7
C=NC(S)(CF)/C(F)=C/C>>C=NC(=S)C/C(F)=C/C.F,57.5 ± 0.7,-0.8 ± 0.7
C=NC(S)(CF)/C(F)=C/C>>C=C/C(F)=C(/CF)N=C.S,57.9 ± 2.1,17.3 ± 0.7
C=NC(S)(CF)/C(F)=C/C>>C=C[C@]1(F)N(C)[C@@]1(S)CF,68.2 ± 0.7,13.8 ± 0.7
C=NC(S)(CF)/C(F)=C/C>>C=NC(=S)/C(F)=C/C.CF,81.8 ± 0.7,13.1 ± 0.7
N=CC(N)S.OC1CSS1>>N[C@@H](S)[C@H](N)SSCC=O,10.2 ± 0.7,-31.6 ± 0.7
C#C/C(C=O)=C/C=C>>C#CC1=COCC=C1,21.8 ± 0.3,-2.2 ± 0.3
C#C/C(C=O)=C/C=C>>C#CC(=C=O)/C=C\C,33.7 ± 0.3,3.1 ± 0.3
C#C/C(C=O)=C/C=C>>C#C/C(C=C=C)=C/O,40.9 ± 0.3,18.3 ± 0.3
C#C/C(C=O)=C/C=C>>C#CC1C=CCC1=O,48.2 ± 2.0,-14.3 ± 0.3
C#C/C(C=O)=C/C=C>>C#CC1=CO[C@H]2C[C@@H]12,56.0 ± 2.0,9.0 ± 0.3
CC1CPN1CCl>>C=CC.P=NCCl,58.4 ± 0.5,37.2 ± 0.5
CC1CPN1CCl>>CC(CP)/N=C\Cl,61.3 ± 2.1,4.8 ± 0.5